Lowest calculated barriers found (electronic energies, gas phase; products apart; ±0.5 kcal/mol)

reaction, reaction energy, barrier (kcal/mol)
CNC/C=C(\C)O -> C=CC(C)O.C=N | 20.0 | 53.4
CNC/C=C(\C)O -> C=CC(C)=O.CN | 6.3 | 55.8
CNC/C=C(\C)O -> CNCCC(C)=O | -13.0 | 56.9
CNC/C=C(\C)O -> CC#CCNC.O | 26.6 | 82.3
CNC/C=C(\C)O -> C.CNCC=C=O | 14.7 | 91.5